Reactions found by calculation (electronic energies, gas phase; products apart; from a machine-learned potential, ±0.6 kcal/mol)

reactant: CC(C)O[CH2:2]OC[BH2:1]
product: CC(C)/[O+]=[CH:2]\OC[BH3-:1]
bonds: broken C2–H3; formed B1–H3
reaction energy: 20.8 kcal/mol
barrier: 27.4 kcal/mol

reactant: CC(C)O[CH2:2]OC[BH2:1]
product: CC(C)/[O+]=[CH:2]/OC[BH3-:1]
bonds: broken C2–H3; formed B1–H3
reaction energy: 22.5 kcal/mol
barrier: 30.5 kcal/mol

reactant: BCOC[O:1][CH:2](C)[CH3:3]
product: BCOC[OH:1].C[CH:2]=[CH2:3]
bonds: broken O1–C2, C3–H4; formed O1–H4
reaction energy: 19.5 kcal/mol
barrier: 73.4 kcal/mol

reactant: BCO[CH2:1][O:2][CH:3](C)C
product: BCO[CH3:1].C[C:3](C)=[O:2]
bonds: broken C1–O2, C3–H4; formed C1–H4
reaction energy: 7.7 kcal/mol
barrier: 78.8 kcal/mol